Calculated reactions, lowest barriers found (electronic energies, gas phase; reactants and products apart; closed-shell steps only; machine-learned potential)

Start: N=C=O.[C]1NO1

| product | reaction energy (kJ/mol) | barrier (kJ/mol) |
|---|---|---|
| [C-]#[N+]OC(N)=O | -166 ± 2 | 90 ± 2 |
| O=C=NC1NO1 | -201 ± 2 | 104 ± 2 |

* * *

Start: CC(Br)CON.NC(=O)O

| product | reaction energy (kJ/mol) | barrier (kJ/mol) |
|---|---|---|
| CC(Br)CONC(N)=O.O | +11 ± 3 | 197 ± 3 |

* * *

Start: C=C=CC1(CC=O)CC=C=N1

| product | reaction energy (kJ/mol) | barrier (kJ/mol) |
|---|---|---|
| C=C1C=C(CC=O)CC1C#N | -429 ± 9 | 32 ± 9 |
| C=C=C[C@]1(CC=O)C[C@@H]1C#N | -267 ± 9 | 42 ± 9 |
| C#CCC1=CCC(CC=O)=N1 | -297 ± 9 | 75 ± 9 |

* * *

Start: CC(S)CC#N.ClC#CC1NS1

| product | reaction energy (kJ/mol) | barrier (kJ/mol) |
|---|---|---|
| CC(S)CC1=NSNC=C=C1Cl | -63 ± 4 | 159 ± 4 |
| CC(S)CC(=N)C(Cl)=C=C1NS1 | -39 ± 4 | 172 ± 4 |
| C[C@H](S)C=C=N/C(=C/Cl)[C@H]1NS1 | -62 ± 4 | 182 ± 4 |

* * *

Start: CCC(=O)CC(=O)O

| product | reaction energy (kJ/mol) | barrier (kJ/mol) |
|---|---|---|
| C=C(O)CC.O=C=O | +20 ± 1 | 115 ± 1 |
| CC/C(O)=C\C(=O)O | +24 ± 1 | 247 ± 1 |
| C/C=C1/CC(O)(O)O1 | +141 ± 1 | 272 ± 1 |
| CCC(=O)C=C(O)O | +23 ± 1 | 278 ± 1 |
| C/C=C(/O)CC(=O)O | +43 ± 1 | 297 ± 2 |
| CCC(=O)C=C=O.O | +127 ± 1 | 312 ± 1 |
| C/C=C(\O)CC(=O)O | +34 ± 1 | 314 ± 1 |

* * *

Start: FC1=NC1Br.NC1=CCO1

| product | reaction energy (kJ/mol) | barrier (kJ/mol) |
|---|---|---|
| N=C1OC[C@H]1[C@]1(F)N[C@H]1Br | -229 ± 3 | 11 ± 3 |
| Br.N=C=CCOC1(F)C=N1 | -51 ± 3 | 73 ± 3 |
| N[C@]1([C@@]2(F)N[C@H]2Br)C=CO1 | -150 ± 3 | 139 ± 4 |